Calculated reaction path (gas phase, electronic energies; from a machine-learned potential, ±3 kJ/mol)

C=C(ON)C(C)(C)BC → BC.C=C(C)C(=C)ON

Start (Å)
C 0.235 1.509 -1.387
C -0.290 0.803 -0.381
O -0.947 1.342 0.698
N -1.069 2.755 0.728
C -0.274 -0.688 -0.206
C 0.618 -1.377 -1.253
C -1.701 -1.239 -0.334
B 0.412 -1.088 1.162
C 1.549 -0.261 1.826
H 0.731 0.996 -2.192
H 0.187 2.585 -1.440
H -0.119 3.115 0.650
H -1.539 3.009 -0.139
H 1.642 -1.001 -1.235
H 0.641 -2.452 -1.076
H 0.212 -1.218 -2.254
H -2.366 -0.794 0.402
H -1.696 -2.318 -0.182
H -2.102 -1.033 -1.329
H 0.064 -2.120 1.662
H 1.082 0.261 2.670
H 1.993 0.500 1.184
H 2.331 -0.882 2.261

Saddle point (Å), 118 kJ/mol above the start
C 0.798 1.579 -1.139
C -0.175 0.885 -0.538
O -1.156 1.423 0.249
N -1.012 2.794 0.581
C -0.332 -0.583 -0.652
C 0.293 -1.243 -1.857
C -1.385 -1.212 0.012
B 0.225 -1.379 0.906
C 0.695 -0.304 1.987
H 1.528 1.057 -1.733
H 0.894 2.649 -1.056
H -0.076 2.883 0.973
H -1.001 3.296 -0.304
H 1.374 -1.126 -1.865
H 0.080 -2.309 -1.845
H -0.108 -0.811 -2.775
H -2.060 -0.643 0.630
H -0.698 -2.059 1.369
H -1.737 -2.167 -0.347
H 0.977 -2.182 0.441
H -0.121 0.312 2.367
H 1.463 0.366 1.592
H 1.131 -0.822 2.842

Product (Å), +103 kJ/mol from the start
C 0.749 1.583 -1.258
C -0.260 0.923 -0.672
O -1.149 1.468 0.213
N -0.902 2.807 0.605
C -0.544 -0.504 -0.903
C 0.251 -1.214 -1.958
C -1.515 -1.130 -0.214
B 0.333 -1.634 1.363
C 0.677 -0.310 2.126
H 1.394 1.059 -1.941
H 0.953 2.626 -1.080
H 0.049 2.818 0.968
H -0.891 3.355 -0.254
H 1.317 -1.180 -1.739
H -0.052 -2.256 -2.012
H 0.092 -0.751 -2.933
H -2.119 -0.609 0.512
H -0.527 -2.349 1.781
H -1.747 -2.163 -0.423
H 1.105 -2.104 0.581
H -0.191 0.213 2.523
H 1.300 0.386 1.564
H 1.272 -0.630 2.992

Bond lengths, start to saddle to product (Å; atoms in order): C5–B8 1.58, 1.84, 2.68; C7–H18 1.09, 1.74, 2.54; B8–H18 2.79, 1.24, 1.20